Lowest calculated barriers found (gas phase, no zero-point energy; reactants and products apart; closed-shell steps only)

C=C=C(Br)OC.ClNC1CO1

| product | reaction energy (kcal/mol) | barrier (kcal/mol) |
|---|---|---|
| C=C[C@@](Br)(OC)N(Cl)[C@H]1CO1 | -35.1 ± 0.8 | 41.8 ± 0.8 |
| C=C([C@@H](Br)OC)N(Cl)[C@@H]1CO1 | -36.4 ± 0.8 | 71.9 ± 0.8 |

C/N=C(/NCCCl)OC

| product | reaction energy (kcal/mol) | barrier (kcal/mol) |
|---|---|---|
| CN=C=NCCCl.CO | 21.4 ± 0.6 | 53.8 ± 0.6 |
| C=CN/C(=N/C)OC.Cl | 16.3 ± 0.6 | 62.2 ± 0.6 |
| C.C=NC(=O)NCCCl | -11.5 ± 0.6 | 66.3 ± 0.7 |

CCN(C)COC1CC1

| product | reaction energy (kcal/mol) | barrier (kcal/mol) |
|---|---|---|
| C=CCOCN(C)CC | -4.8 ± 0.6 | 66.3 ± 0.6 |
| C=C(C)OCN(C)CC | -15.6 ± 0.6 | 71.1 ± 2.1 |
| C/C=C/OCN(C)CC | -8.4 ± 0.6 | 73.4 ± 0.6 |
| CC[C@@H]1OCN(C)[C@H]1C | -28.2 ± 0.6 | 75.3 ± 2.1 |
| C1=CC1.CCN(C)CO | 42.0 ± 0.6 | 86.0 ± 0.7 |